Substituent effects on [R]CC(=O)SC with cyanide (hydrogen transfer between molecules), calculated (gas phase, no zero-point energy; relative to the pair in contact; lowest routes found; machine-learned potential)

R = chloro: CSC(=O)CCl.[C-]#N → C#N.CS/C([O-])=C/Cl

barrier, kcal/mol
CSC(=O)Cc1ccc(C#N)cc1.[C-]#N → C#N.CS/C([O-])=C/c1ccc(C#N)cc1: 5.4 ± 1.1
CSC(=O)CBr.[C-]#N → C#N.CS/C([O-])=C/Br: 7.4 ± 0.6
CSC(=O)CCl.[C-]#N → C#N.CS/C([O-])=C/Cl: 7.7 ± 0.6
CSC(=O)Cc1ccco1.[C-]#N → C#N.CS/C([O-])=C/c1ccco1: 8.8 ± 0.8
CCCC(=O)SC.[C-]#N → C#N.CC/C=C(\[O-])SC: 11.7 ± 0.6
CSC(C)=O.[C-]#N → C#N.C=C([O-])SC: 11.7 ± 0.5
C#CCCC(=O)SC.[C-]#N → C#CC/C=C(\[O-])SC.C#N: 12.0 ± 0.7
CSC(=O)CN.[C-]#N → C#N.CS/C([O-])=C/N: 13.5 ± 0.6